Loss of hydrogen sulfide, calculated barrier (electronic energies, gas phase; closed-shell steps only; machine-learned potential, ±0.6 kcal/mol)

barrier in kcal/mol
O/C(S)=N/C(O)S → O=C/N=C(/O)S.S: 39.8
CC[C@](C)(S)[Si@@H](C)O[SiH3] → C=C(CC)[SiH](C)O[SiH3].S: 64.3
CCO/C(=C/O)C(C)(C)S → CCOC(C=O)=C(C)C.S: 35.0
O[C@H]1S[C@](O)(S)C1=C=S → O=C1SC(O)C1=C=S.S: 36.7
O/C(S)=N/C(O)S → O/C=N\C(O)=S.S: 23.7
CC(C)(S)OCC1=NCC1 → C=C(C)OCC1=NCC1.S: 52.7
C/C=C1/[SiH2]SC1(S)SC → C=CC1=C(SC)S[SiH2]1.S: 52.4
CC(S)CCC=N → C/C=C/CC=N.S: 70.7
CCC(S)(CC)C(C)C → C/C=C(\CC)C(C)C.S: 60.8
COC(S)C(C)C → COC=C(C)C.S: 55.3
CCC(C)([SiH3])CS → CC/C(C)=C/[SiH3].S: 67.4
C[C@H](N)[C@@](N)(S)C(C)(C)C=N → CC(N)C(=N)C(C)(C)C=N.S: 32.4